Loss of fluoride: 14 computed examples (gas phase, electronic energies; relative to the pair in contact; products in contact; closed-shell steps only; from a machine-learned potential)

(barrier, reaction energy; eV)
- CC(=O)F.C[S-] → CSC.[C-]#[O+].[F-]: 1.96 ± 0.02, 0.38 ± 0.02
- CCCC(=O)F.[CH2-]C#N → CCCCC#N.[C-]#[O+].[F-]: 2.01 ± 0.03, -0.52 ± 0.03
- CC(=O)CCC(=O)F.C[S-] → CSCCC(C)=O.[C-]#[O+].[F-]: 2.33 ± 0.03, 0.56 ± 0.03
- COCCC(=O)F.C[S-] → COCCSC.[C-]#[O+].[F-]: 2.35 ± 0.03, 0.73 ± 0.03
- O=C(F)CCc1ccccc1.[C-]#N → N#CCCc1ccccc1.[C-]#[O+].[F-]: 2.39 ± 0.04, 0.06 ± 0.04
- C=C[O-].O=C(F)CCCl → C=COCCCl.[C-]#[O+].[F-]: 2.39 ± 0.03, 0.85 ± 0.03
- CC(=O)F.[Cl-] → CCl.[C-]#[O+].[F-]: 2.58 ± 0.02, 1.96 ± 0.02
- C=C(C)CC(=O)F.[Cl-] → C=C(C)CCl.[C-]#[O+].[F-]: 2.60 ± 0.03, 1.82 ± 0.02
- CC#CCC(=O)F.[Cl-] → C=C=C(C)Cl.[C-]#[O+].[F-]: 2.66 ± 0.03, 1.99 ± 0.02
- CC(=O)[O-].O=C(F)CCF → CC(=O)OCCF.[C-]#[O+].[F-]: 2.80 ± 0.03, 1.42 ± 0.03
- O=C(F)CC1CC1.[Br-] → C=CCCBr.[C-]#[O+].[F-]: 2.90 ± 0.03, 1.74 ± 0.03
- O=C(F)CCO.[Cl-] → OCCCl.[C-]#[O+].[F-]: 2.91 ± 0.02, 2.15 ± 0.02
- CC(C)(C)CC(=O)F.[Cl-] → CC(C)(C)CCl.[C-]#[O+].[F-]: 2.92 ± 0.03, 1.74 ± 0.03
- O=C(O)CCC(=O)F.[Br-] → O=C(O)CCBr.[C-]#[O+].[F-]: 3.27 ± 0.03, 2.40 ± 0.03